Calculated reaction path (electronic energies, gas phase; ±0.5 kcal/mol)

C=C/N=C1\CCS1 → C/C=N\C1=CCS1 ([1,5] hydrogen shift)

14
reactant, positions in Å
C -2.4 0.4 0.1
C -1.7 0.2 -1.0
N -0.7 -0.8 -1.2
C 0.3 -0.7 -0.6
C 0.9 0.2 0.4
C 2.3 -0.5 0.5
S 1.7 -1.8 -0.6
H -2.1 -0.2 1.0
H -3.2 1.1 0.1
H -2.0 0.7 -1.9
H 1.0 1.3 0.1
H 0.4 0.3 1.4
H 2.5 -0.9 1.5
H 3.1 0.1 0.1

14
transition state, 41.1 kcal/mol above the reactant
C -1.5 1.0 -0.0
C -1.6 0.1 -1.1
N -0.8 -1.0 -1.2
C 0.2 -1.0 -0.4
C 0.7 -0.2 0.6
C 2.1 -0.5 0.6
S 1.8 -1.7 -0.8
H -1.7 0.6 1.0
H -2.0 1.9 -0.2
H -2.2 0.3 -2.0
H -0.1 0.9 0.2
H 0.2 -0.1 1.6
H 2.5 -1.0 1.5
H 2.8 0.2 0.2

14
product, +6.3 kcal/mol relative to the reactant
C -1.3 1.4 -0.8
C -1.7 -0.0 -0.9
N -1.1 -1.1 -0.5
C 0.2 -0.9 0.0
C 0.7 -0.8 1.3
C 2.2 -0.8 0.9
S 1.7 -1.1 -0.9
H -2.0 2.0 -0.3
H -1.3 1.8 -1.8
H -2.7 -0.2 -1.3
H -0.3 1.5 -0.4
H 0.2 -0.7 2.2
H 2.7 -1.7 1.3
H 2.7 0.1 1.1

Changing bonds at start, saddle and product (Å; atoms numbered as listed): C5-H11 1.09, 1.43, 2.96; C1-H11 3.45, 1.43, 1.09


CCC(=O)CC(C)[SiH3] → CC[C@H]1C[C@H](C)[SiH2]O1

22
reactant, positions in Å
C -1.8 3.0 -0.2
C -1.8 1.5 -0.1
C -0.5 0.8 -0.2
O 0.4 1.4 -0.7
C -0.4 -0.6 0.2
C 0.8 -1.4 -0.3
C 0.8 -2.8 0.2
Si 2.4 -0.5 0.0
H -1.1 3.5 0.5
H -2.8 3.5 -0.1
H -1.4 3.3 -1.2
H -2.5 1.0 -0.8
H -2.2 1.2 0.9
H -0.4 -0.6 1.3
H -1.4 -1.1 -0.0
H 0.7 -1.4 -1.4
H -0.2 -3.3 -0.0
H 0.9 -2.8 1.3
H 1.6 -3.4 -0.2
H 3.4 -1.6 0.3
H 3.0 0.3 -1.1
H 2.3 0.3 1.2

22
transition state, 45.1 kcal/mol above the reactant
C -0.6 3.0 0.5
C -1.4 1.6 0.3
C -0.5 0.6 -0.3
O 0.2 0.9 -1.4
C -0.9 -0.9 -0.2
C 0.4 -1.6 -0.7
C 0.7 -2.9 0.1
Si 1.6 -0.2 -0.4
H 0.2 2.9 1.2
H -1.3 3.7 0.9
H -0.2 3.3 -0.4
H -2.2 1.7 -0.3
H -1.7 1.2 1.3
H -1.1 -1.2 0.8
H -1.7 -1.1 -0.9
H 0.3 -1.8 -1.8
H -0.1 -3.6 -0.0
H 0.8 -2.7 1.1
H 1.6 -3.4 -0.3
H 2.5 -0.6 0.6
H 2.5 0.5 -1.4
H 0.6 0.5 0.7

22
product, -31.4 kcal/mol relative to the reactant
C -1.0 2.8 0.8
C -1.4 1.5 0.1
C -0.3 0.5 0.2
O 0.8 0.9 -0.5
C -0.7 -0.9 -0.4
C 0.5 -1.7 -0.7
C 1.0 -2.4 0.6
Si 1.7 -0.3 -1.2
H -0.8 2.7 1.8
H -1.8 3.6 0.7
H -0.2 3.2 0.3
H -1.7 1.6 -0.9
H -2.3 1.1 0.6
H -1.4 -1.4 0.3
H -1.3 -0.7 -1.3
H 0.4 -2.4 -1.5
H 0.3 -3.1 0.9
H 1.3 -1.7 1.4
H 2.0 -3.0 0.4
H 3.0 -0.4 -0.6
H 1.8 -0.1 -2.6
H -0.1 0.3 1.3

Bond lengths, start to saddle to product (Å; atoms in order): Si8-H22 1.48, 1.64, 3.06; C3-H22 3.21, 1.52, 1.10; O4-Si8 2.82, 2.01, 1.65


NCSOCC=O → C=N.O=CCOS

14
reactant, positions in Å
N 0.2 0.7 -2.2
C 1.3 -0.2 -1.8
S 0.8 -1.4 -0.5
O 0.6 -0.4 0.8
C -0.7 -0.1 1.1
C -0.8 0.2 2.6
O -1.7 0.9 3.1
H -0.6 0.2 -2.5
H 0.0 1.4 -1.5
H 2.1 0.3 -1.4
H 1.6 -0.9 -2.6
H -1.4 -0.9 0.9
H -1.1 0.8 0.6
H -0.1 -0.3 3.2

14
transition state, 49.7 kcal/mol above the reactant
N 0.7 0.3 -2.3
C 1.6 -0.3 -1.6
S -0.6 -1.8 -0.6
O -0.1 -0.7 0.7
C -1.1 0.0 1.3
C -0.6 0.8 2.4
O -1.1 1.8 2.9
H 0.8 0.5 -3.3
H -0.2 0.2 -1.9
H 1.4 -0.5 -0.6
H 2.6 -0.5 -2.1
H -1.9 -0.7 1.7
H -1.7 0.7 0.6
H 0.4 0.4 2.8

14
product, +19.5 kcal/mol relative to the reactant
N 0.7 0.2 -2.0
C 1.8 -0.1 -1.4
S -1.2 -2.1 -0.2
O -0.4 -1.1 0.8
C -1.1 0.2 1.0
C -0.4 1.0 2.0
O -0.7 2.1 2.3
H 0.8 0.8 -2.8
H -0.9 -1.5 -1.3
H 1.7 -0.8 -0.6
H 2.7 0.3 -1.7
H -2.2 0.0 1.3
H -1.1 0.7 0.0
H 0.4 0.5 2.5

Changing bonds at start, saddle and product (Å; atoms numbered as listed): N1-H9 1.01, 1.03, 2.36; C2-S3 1.81, 2.88, 3.77; S3-H9 3.07, 2.42, 1.35